[1,2] shift of a group, calculated (gas phase, no zero-point energy; closed-shell steps only; ±0.7 kcal/mol)

(barrier, reaction energy; kcal/mol)
NCC(CC1CC1)[N+](=O)[O-] → NCC(CC1CC1)ON=O: 63.8, 2.3
NCC(C[N+](=O)[O-])C(F)(F)F → NCC(CON=O)C(F)(F)F: 68.9, 2.9
CC(=O)CC1=CC(=O)OC1([O-])F → CC(=O)CC1(F)C=C([O-])OC1=O: 14.1, 2.5
[N-]=[N+]=NC(=O)/C=C/[N+](=O)[O-] → [N-]=[N+]=NC(=O)/C=C/ON=O: 55.5, -5.1
NCC(Cc1ccncc1)[N+](=O)[O-] → NCC(Cc1ccncc1)ON=O: 62.1, 1.7
CC(=O)O/C=C/[N+](=O)[O-] → CC(=O)O/C=C/ON=O: 70.7, 2.6